Isomers, calculated energies in kcal/mol (gas phase, no zero-point energy; best shapes found; machine-learned potential, ±0.6 kcal/mol)

C=N[SiH2]C/C=C/C < C=CCC[SiH2]N=C < C=CC1C[SiH2]N1C < C/C=C\C/[SiH]=N/C < C=[C-]C1C[SiH2][NH+]1C
0.0, 3.5, 5.3, 19.1, 72.8

CC/C=C/CC(=N)F < CC/C=C/C=C(/N)F < C/C=C/C=C\C(N)F < CC[C@@H]1C=C[C@]1(N)F < NC(F)/C=C\C1CC1
0.0, 5.3, 5.7, 14.6, 16.8